Calculated relative energies of isomers, kcal/mol (electronic energies, gas phase; best shapes found; ±0.5 kcal/mol)

CSC(O)C(C)(C)S < CS[C@@](C)(S)[C@@H](C)O < C[SH+]C(O)C(C)(C)[S-]
0.0, 1.7, 41.6

C#CC1(F)NCON1 < C#C/C(F)=N/OCN < C#CC(F)(N=C)NO
0.0, 4.6, 8.9

S=C1NCC=C1S < S=C1CCNC1=S < S=C1CCN=C1S < [S-]C1=C(S)CC=[NH+]1 < N=CCC(=S)C=S < S=C1[NH2+]CC=C1[S-]
0.0, 7.2, 11.3, 29.1, 33.0, 49.6

CCC(=N)CC=O < C/C=C1\CCON1 < C=C/C(=C\C)NO
0.0, 39.9, 46.6